Computed reactions, easiest found (electronic energies, gas phase; reactants and products apart; closed-shell steps only)

Reactant: C=C1CCNC(C)C1
Product: C=NC(C)CC(=C)C
Barrier: 61 ± 1 kcal/mol
Reaction energy: 16 ± 1 kcal/mol

Reactant: C=C1CCNC(C)C1
Product: C=CNCCC(=C)C
Barrier: 68 ± 1 kcal/mol
Reaction energy: 18 ± 1 kcal/mol

Reactant: C=C1CCNC(C)C1
Product: C=CC(=C)CC(C)N
Barrier: 69 ± 1 kcal/mol
Reaction energy: 13 ± 1 kcal/mol

Reactant: C=C1CCNC(C)C1
Product: C=C(C)CC/N=C/C
Barrier: 102 ± 1 kcal/mol
Reaction energy: 13 ± 1 kcal/mol

Reactant: C=C1CCNC(C)C1
Product: C[C@]12CCN[C@H](C1)C2
Barrier: 106 ± 1 kcal/mol
Reaction energy: 11 ± 1 kcal/mol

* * *

Reactant: C1=CC2OC=C(C1)S2
Product: O=C[C@@]12CC=C[C@@H]1S2
Barrier: 16 ± 1 kcal/mol
Reaction energy: -44 ± 1 kcal/mol

Reactant: C1=CC2OC=C(C1)S2
Product: [S-]C1=C[O+]=CC=CC1
Barrier: 39 ± 2 kcal/mol
Reaction energy: -5 ± 2 kcal/mol

* * *

Reactant: C=CC(N)(F)ON
Product: C=CC(=N)ON.F
Barrier: 38 ± 1 kcal/mol
Reaction energy: 8 ± 1 kcal/mol

Reactant: C=CC(N)(F)ON
Product: C/C=C(/N)F.N=O
Barrier: 52 ± 1 kcal/mol
Reaction energy: 32 ± 1 kcal/mol

* * *

Reactant: C/C(N)=N\O.CC(C)=N[SiH3]
Product: CC(C)=N[SiH2]N(O)C(C)N
Barrier: 41 ± 1 kcal/mol
Reaction energy: -22 ± 1 kcal/mol

* * *

Reactant: COC(C)=C=C1CSP1C
Product: COC1(C)C#CCSP1C
Barrier: 51 ± 2 kcal/mol
Reaction energy: 17 ± 1 kcal/mol

Reactant: COC(C)=C=C1CSP1C
Product: C=O.CC#CC1CSP1C
Barrier: 54 ± 1 kcal/mol
Reaction energy: 15 ± 1 kcal/mol

Reactant: COC(C)=C=C1CSP1C
Product: C=PSCC#CC(C)OC
Barrier: 54 ± 1 kcal/mol
Reaction energy: 17 ± 1 kcal/mol

Reactant: COC(C)=C=C1CSP1C
Product: C=S.COC(C)=C=C=PC
Barrier: 63 ± 2 kcal/mol
Reaction energy: 46 ± 1 kcal/mol

Reactant: COC(C)=C=C1CSP1C
Product: C=PC(=C=C(C)OC)CS
Barrier: 66 ± 1 kcal/mol
Reaction energy: 21 ± 1 kcal/mol

Reactant: COC(C)=C=C1CSP1C
Product: C=C=C=C1CSP1C.CO
Barrier: 82 ± 1 kcal/mol
Reaction energy: 30 ± 1 kcal/mol

* * *

Reactant: CCCC1(O)OC1=S
Product: CCCC(=O)C(=O)S
Barrier: 3 ± 1 kcal/mol
Reaction energy: -28 ± 1 kcal/mol

Reactant: CCCC1(O)OC1=S
Product: CCCC(=O)O.[C-]#[S+]
Barrier: 33 ± 1 kcal/mol
Reaction energy: 6 ± 1 kcal/mol

* * *

Reactant: C=C=C=C(Cl)OC#CN
Product: C=C(C#CCl)C(N)=C=O
Barrier: 18 ± 1 kcal/mol
Reaction energy: -47 ± 1 kcal/mol

Reactant: C=C=C=C(Cl)OC#CN
Product: C=C=C=C(Cl)O[C]C=N
Barrier: 77 ± 1 kcal/mol
Reaction energy: 18 ± 1 kcal/mol

* * *

Reactant: C/C=C(\[SiH3])S.N=NC(=O)C=O
Product: C/C=C(\[SiH3])S[NH2+]/N=C(/[O-])C=O
Barrier: 12 ± 1 kcal/mol
Reaction energy: -5 ± 1 kcal/mol

Reactant: C/C=C(\[SiH3])S.N=NC(=O)C=O
Product: C[C@@H](C([SiH3])=S)[C@](O)(C=O)N=N
Barrier: 19 ± 1 kcal/mol
Reaction energy: -22 ± 1 kcal/mol

Reactant: C/C=C(\[SiH3])S.N=NC(=O)C=O
Product: C=CC([SiH3])(S)N(N)C(=O)C=O
Barrier: 22 ± 1 kcal/mol
Reaction energy: -28 ± 1 kcal/mol

Reactant: C/C=C(\[SiH3])S.N=NC(=O)C=O
Product: C=CC([SiH3])(S)NNC(=O)C=O
Barrier: 28 ± 1 kcal/mol
Reaction energy: -32 ± 1 kcal/mol

Reactant: C/C=C(\[SiH3])S.N=NC(=O)C=O
Product: C/C=C(\[SiH3])SC(O)(C=O)N=N
Barrier: 35 ± 1 kcal/mol
Reaction energy: -19 ± 1 kcal/mol

Reactant: C/C=C(\[SiH3])S.N=NC(=O)C=O
Product: C=CC([SiH3])(S)OCC(=O)N=N
Barrier: 38 ± 1 kcal/mol
Reaction energy: -5 ± 1 kcal/mol